Calculated barriers (electronic energies, gas phase; relative to separate molecules)

reactant: C=CC(=O)CC=O
product: C=COCC=C=O
barrier: 174 ± 1 kJ/mol

reactant: C=CC(=O)CC=O
product: C=CC(=C)O.[C-]#[O+]
barrier: 180 ± 1 kJ/mol

reactant: C=CC(=O)CC=O
product: O=CCC1=CCO1
barrier: 233 ± 1 kJ/mol

reactant: C=CC(=O)CC=O
product: C=C/C(O)=C\C=O
barrier: 242 ± 1 kJ/mol

reactant: C=CC(=O)CC=O
product: C=C/C(O)=C/C=O
barrier: 243 ± 1 kJ/mol

reactant: C=CC(=O)CC=O
product: C=CC(=O)/C=C/O
barrier: 258 ± 1 kJ/mol

reactant: C=CC(=O)CC=O
product: CC1OC=CC1=O
barrier: 288 ± 1 kJ/mol

reactant: C=CC(=O)CC=O
product: O=C1C=COCC1
barrier: 303 ± 1 kJ/mol

reactant: C=CC(=O)CC=O
product: C=C=C(O)CC=O
barrier: 306 ± 1 kJ/mol

reactant: C=CC(=O)CC=O
product: O=C1C=CC(O)C1
barrier: 327 ± 1 kJ/mol


reactant: CBC.CC(=O)/C=C\C1CCC1
product: CB(C)C(CC1CCC1)C(C)=O
barrier: 14 ± 4 kJ/mol

reactant: CBC.CC(=O)/C=C\C1CCC1
product: CBCC(/C=C(/C)O)C1CCC1
barrier: 204 ± 4 kJ/mol


reactant: C=CC(=O)CCC#N.CCO
product: CCOCCC(=O)CCC#N
barrier: 163 ± 3 kJ/mol

reactant: C=CC(=O)CCC#N.CCO
product: N#CCC/C(O)=C/CCCO
barrier: 219 ± 3 kJ/mol

reactant: C=CC(=O)CCC#N.CCO
product: C=CC(=O)CCC(=N)OCC
barrier: 225 ± 3 kJ/mol

reactant: C=CC(=O)CCC#N.CCO
product: C=CC(=O)OCC.CCC#N
barrier: 285 ± 3 kJ/mol

reactant: C=CC(=O)CCC#N.CCO
product: C[C@@H](C(=O)CCC#N)[C@H](C)O
barrier: 360 ± 4 kJ/mol


reactant: CC(=O)/C=C\C#N.S
product: C/C(O)=C/C(S)C#N
barrier: 104 ± 3 kJ/mol

reactant: CC(=O)/C=C\C#N.S
product: CC(O)(S)/C=C\C#N
barrier: 156 ± 2 kJ/mol

reactant: CC(=O)/C=C\C#N.S
product: CC(=O)C(S)C=C=N
barrier: 194 ± 3 kJ/mol

reactant: CC(=O)/C=C\C#N.S
product: CC(=O)C(S)CC#N
barrier: 216 ± 2 kJ/mol

reactant: CC(=O)/C=C\C#N.S
product: CC(=O)CC(S)C#N
barrier: 217 ± 9 kJ/mol


reactant: N#CC(O)(CCCO)Oc1ccccc1
product: N#CC(=O)CCCO.O=C1C=CC=CC1
barrier: 185 ± 4 kJ/mol


reactant: N[C@]1(O)CC[C@H](O)CO1
product: NC(=O)CCC(O)CO
barrier: 164 ± 3 kJ/mol

reactant: N[C@]1(O)CC[C@H](O)CO1
product: N=C1CCC(O)CO1.O
barrier: 220 ± 3 kJ/mol

reactant: N[C@]1(O)CC[C@H](O)CO1
product: N=C(O)CCC(O)CO
barrier: 224 ± 3 kJ/mol